Calculated reactions, lowest barriers found (electronic energies, gas phase; products apart; from a machine-learned potential)

# O=C1C(=S)CC=CC1O

| product | reaction energy (kcal/mol) | barrier (kcal/mol) | kind |
|---|---|---|---|
| O=C1C(=[OH+])C=CCC1[S-] | 23 ± 2 | 50 ± 1 | hydrogen shift |
| O.O=C1C=CC=CC1=S | 2 ± 1 | 52 ± 1 | loss of water |
| O[C@@H]1C=CC=C2S[C@]21O | 25 ± 1 | 68 ± 1 |  |
| O=CC1CCC(=S)C1=O | -7 ± 1 | 74 ± 1 |  |
| O=CC(=S)/C=C\C=C\O | 11 ± 1 | 75 ± 1 |  |
| O=C1C(=S)CC[C@@H]2O[C@H]12 | 11 ± 1 | 78 ± 1 |  |
| C=CCC(=S)C(=O)C=O | 17 ± 1 | 101 ± 1 |  |